[R]C(C)=O with phosphine (addition): calculated barriers against R (electronic energies, gas phase; relative to separate molecules; closed-shell steps only; lowest routes found)

R = methoxy: COC(C)=O.P → COC(C)OP

barrier, reaction energy (kcal/mol)
silyl: 56.8 ± 0.4, -18.6 ± 0.4
trifluoromethyl: 59.0 ± 0.6, -20.8 ± 0.6
methylsulfonyl: 60.3 ± 0.6, -19.0 ± 0.6
carboxy: 62.1 ± 0.5, -16.0 ± 0.5
H: 62.4 ± 0.3, -16.2 ± 0.3
methyl: 63.7 ± 0.4, -15.0 ± 0.4
tert-butyl: 64.3 ± 0.6, -15.5 ± 0.6
4-aminophenyl: 66.4 ± 0.8, -10.1 ± 0.8
2-furyl: 66.6 ± 0.7, -11.7 ± 0.6
methoxy: 67.5 ± 0.4, -0.4 ± 0.4
mercapto: 68.3 ± 0.4, -9.2 ± 0.4